Lowest calculated barriers found (gas phase, no zero-point energy; products apart; closed-shell steps only; from a machine-learned potential)

reaction, barrier, reaction energy (kJ/mol)
COCc1cnn[nH]1>>COCc1cn[nH]n1  212 ± 2  -15 ± 2
COCc1cnn[nH]1>>COCC1C=NN=N1  240 ± 2  102 ± 2
COCc1cnn[nH]1>>C=C1CN=NN1.C=O  272 ± 2  143 ± 2
COCc1cnn[nH]1>>CC1(CO)C=NN=N1  354 ± 2  46 ± 2
COCc1cnn[nH]1>>C1=NNNC12COC2  411 ± 2  160 ± 2
Fc1ccc(-c2cnn[nH]2)cc1>>Fc1ccc(-c2cn[nH]n2)cc1  202 ± 4  -22 ± 4
Fc1ccc(-c2cnn[nH]2)cc1>>FC1=CC/C(=C2/C=NN=N2)C=C1  288 ± 4  191 ± 4
COCn1ccnn1>>C1=NN2COCN2C1  320 ± 9  99 ± 2
COCn1ccnn1>>C1=NNN2COCC12  343 ± 2  91 ± 2
COCn1ccnn1>>C=O.Cn1ccnn1  355 ± 2  51 ± 2
COCn1ccnn1>>C#CNCOC.N#N  394 ± 2  14 ± 2
CSn1ccnn1>>CSC1C=NN=N1  196 ± 2  56 ± 2
CSn1ccnn1>>CSn1nccn1  197 ± 2  -11 ± 2
CSn1ccnn1>>C1=NN=NC1.C=S  268 ± 2  164 ± 2
CSn1ccnn1>>C=S.c1c[nH]nn1  276 ± 2  66 ± 2
CSn1ccnn1>>C#CNSC.N#N  389 ± 2  6 ± 2
CC(C)c1cnn[nH]1>>CC(C)c1cn[nH]n1  206 ± 2  -17 ± 2
CC(C)c1cnn[nH]1>>CC(C)C1C=NN=N1  231 ± 2  101 ± 2
CC(C)c1cnn[nH]1>>C[C@@H]1C[C@@]12C=NNN2  415 ± 3  193 ± 2
CP(C)c1cnn[nH]1>>CP(C)c1cn[nH]n1  211 ± 2  -12 ± 2
CP(C)c1cnn[nH]1>>CP1CC12C=NNN2  387 ± 3  177 ± 2
N#CCc1cnn[nH]1>>N#CCc1cn[nH]n1  209 ± 2  -22 ± 2
N#CCc1cnn[nH]1>>N#CCC1C=NN=N1  244 ± 2  101 ± 2
N#CCc1cnn[nH]1>>N=C1CC2=CN=NN12  296 ± 2  149 ± 2
N#CCc1cnn[nH]1>>C1=NC1c1cnn[nH]1  327 ± 9  169 ± 2
N#CCc1cnn[nH]1>>C#N.C=C1C=NN=N1  389 ± 9  202 ± 2
CC#Cc1cnn[nH]1>>CC#Cc1cn[nH]n1  212 ± 2  -12 ± 2
CC#Cc1cnn[nH]1>>CC#CC1C=NN=N1  246 ± 2  125 ± 2
CC#Cc1cnn[nH]1>>C=C=C=C1CN=NN1  340 ± 2  151 ± 2
Cc1cnn[nH]1>>Cc1cn[nH]n1  206 ± 2  -17 ± 2
Cc1cnn[nH]1>>CC1C=NN=N1  233 ± 2  103 ± 2
Cc1cnn[nH]1>>C=C1C=NNN1  463 ± 2  137 ± 2
Cn1ccnn1>>C/N=C\C=[N+]=[N-]  242 ± 2  112 ± 2
Cn1ccnn1>>Cn1nccn1  270 ± 2  -20 ± 2
Cn1ccnn1>>CC1C=NN=N1  283 ± 2  81 ± 2
Cn1ccnn1>>C=C=NC.N#N  288 ± 2  -45 ± 2
Cn1ccnn1>>C#CNC.N#N  381 ± 2  22 ± 2
c1coc(-n2ccnn2)c1>>[N-]=[N+]=C/C=N\c1ccco1  193 ± 3  73 ± 3
c1coc(-n2ccnn2)c1>>C1=CC2C=COC2=N1.N#N  240 ± 9  -71 ± 3
c1coc(-n2ccnn2)c1>>c1coc(-n2nccn2)c1  261 ± 3  -10 ± 3
c1coc(-n2ccnn2)c1>>O=CC=C=Cn1ccnn1  373 ± 3  130 ± 3
c1coc(-n2ccnn2)c1>>C#CNc1ccco1.N#N  403 ± 3  11 ± 3
CCn1ccnn1>>CCn1nccn1  257 ± 2  -21 ± 2
CCn1ccnn1>>CCC1C=NN=N1  274 ± 2  89 ± 2
CCn1ccnn1>>C=C.c1c[nH]nn1  366 ± 2  108 ± 2